Lowest calculated barriers found (gas phase, no zero-point energy; reactants and products apart; from a machine-learned potential, ±0.8 kcal/mol)

From COC(O)(C=O)CS(C)(=O)=O
- CO[C@]1(CS(C)(=O)=O)O[C@H]1O: Ea = 48.3 kcal/mol; ΔE = 14.0 kcal/mol
- C=S1(=O)CC(O)(OC)C(O)O1: Ea = 49.7 kcal/mol; ΔE = 37.0 kcal/mol
- COC1(O)C=S(C)(=O)OC1O: Ea = 55.6 kcal/mol; ΔE = 38.0 kcal/mol
- C=O.CS(=O)(=O)C/C(O)=C\O: Ea = 55.8 kcal/mol; ΔE = 20.4 kcal/mol  (loss of formaldehyde)
- COC(O)(C=O)C=S(C)(=O)O: Ea = 61.3 kcal/mol; ΔE = 41.8 kcal/mol  ([1,3] hydrogen shift)
- C=S(=O)(O)CC(O)(C=O)OC: Ea = 61.8 kcal/mol; ΔE = 44.4 kcal/mol  ([1,3] hydrogen shift)

* * *

From C=C/C(S)=C\CO
- C/C=C(S)\C=C\O: Ea = 36.0 kcal/mol; ΔE = -6.7 kcal/mol  ([1,5] hydrogen shift)
- C/C=C(S)\C=C/O: Ea = 38.4 kcal/mol; ΔE = -9.0 kcal/mol  ([1,5] hydrogen shift)
- OCC1CC=C1S: Ea = 44.0 kcal/mol; ΔE = 5.4 kcal/mol  (ring closure (ring of 4))
- C/C=C1\SC1CO: Ea = 46.1 kcal/mol; ΔE = 1.6 kcal/mol
- C=CC(=S)CCO: Ea = 53.1 kcal/mol; ΔE = -4.1 kcal/mol  ([1,3] hydrogen shift)
- CC1OCC=C1S: Ea = 57.1 kcal/mol; ΔE = -11.4 kcal/mol
- C=CC(=S)C=C.O: Ea = 60.5 kcal/mol; ΔE = 6.7 kcal/mol  (loss of water)

* * *

From C=C1CSSN1.CB(O)CSN
- CB(O)CSNC1(C)CSSN1: Ea = 49.5 kcal/mol; ΔE = -24.9 kcal/mol  (addition)
- C[B-]([OH2+])(/C=C1/CSSN1)CSN: Ea = 76.5 kcal/mol; ΔE = 15.8 kcal/mol